Calculated reaction path (gas phase, no zero-point energy; ±0.7 kcal/mol)

C/N=C(\C)C(N)(S)C=S → C/N=C(\C)C([NH3+])([S-])C=S ([1,3] hydrogen shift)

Start (Å)
C 0.947 -1.499 -1.864
N -0.085 -0.889 -1.043
C 0.278 -0.173 -0.060
C 1.703 0.095 0.332
C -0.829 0.448 0.780
N -2.107 -0.146 0.463
S -0.439 0.155 2.578
C -0.905 1.948 0.612
S -0.045 2.859 -0.407
H 1.529 -0.738 -2.386
H 0.479 -2.142 -2.603
H 1.636 -2.099 -1.265
H 2.173 -0.829 0.671
H 1.777 0.827 1.132
H 2.259 0.466 -0.527
H -2.025 -0.556 -0.463
H -2.851 0.537 0.479
H -1.548 -0.566 2.763
H -1.666 2.399 1.249

Saddle point (Å), 22 kcal/mol above the start
C 0.870 -1.618 -1.753
N -0.108 -0.933 -0.922
C 0.320 -0.109 -0.050
C 1.760 0.208 0.215
C -0.721 0.542 0.831
N -2.030 -0.164 0.660
S -0.462 0.150 2.608
C -0.881 2.020 0.654
S -0.026 2.978 -0.325
H 1.481 -0.910 -2.314
H 0.351 -2.262 -2.455
H 1.537 -2.232 -1.145
H 2.287 -0.703 0.500
H 1.865 0.930 1.019
H 2.226 0.607 -0.684
H -1.935 -0.797 -0.142
H -2.808 0.475 0.535
H -1.785 -0.522 1.909
H -1.658 2.434 1.298

Product (Å), 8 kcal/mol from the start
C 0.818 -1.631 -1.710
N -0.116 -0.931 -0.846
C 0.341 -0.104 0.012
C 1.787 0.218 0.213
C -0.680 0.539 0.936
N -1.999 -0.162 0.612
S -0.310 0.327 2.665
C -0.853 2.017 0.757
S -0.008 2.978 -0.240
H 1.432 -0.933 -2.281
H 0.264 -2.257 -2.402
H 1.484 -2.266 -1.124
H 2.322 -0.690 0.494
H 1.918 0.953 0.999
H 2.211 0.593 -0.719
H -1.762 -0.747 -0.226
H -2.752 0.495 0.433
H -2.213 -0.730 1.432
H -1.601 2.425 1.436

Bond lengths, start to saddle to product (Å; atoms in order): S7–H18 1.34, 1.64, 2.50; N6–H18 2.40, 1.32, 1.02


CCCCC1=C=NOCC1 → C=C(C#N)CCCC.C=O (retro-[4+2] cycloaddition)

Start (Å)
C -2.495 -2.757 -0.170
C -1.541 -1.842 -0.924
C -1.072 -0.673 -0.070
C -0.104 0.242 -0.804
C 0.426 1.351 0.038
C 0.168 1.603 1.320
N 0.793 2.142 2.271
O 2.221 1.807 2.155
C 2.654 1.581 0.809
C 1.690 2.117 -0.274
H -3.383 -2.212 0.148
H -2.017 -3.162 0.722
H -2.818 -3.594 -0.787
H -0.671 -2.413 -1.259
H -2.028 -1.462 -1.826
H -1.935 -0.093 0.266
H -0.586 -1.055 0.833
H 0.752 -0.338 -1.168
H -0.578 0.659 -1.698
H 2.797 0.509 0.648
H 3.615 2.087 0.754
H 2.088 1.889 -1.263
H 1.569 3.193 -0.173

Saddle point (Å), 2 kcal/mol above the start
C -2.456 -2.763 -0.135
C -1.502 -1.852 -0.893
C -1.032 -0.677 -0.049
C -0.079 0.238 -0.803
C 0.397 1.403 -0.009
C 0.087 1.678 1.274
N 0.584 2.130 2.291
O 2.284 1.782 2.108
C 2.621 1.541 0.792
C 1.645 2.156 -0.297
H -3.342 -2.215 0.186
H -1.979 -3.169 0.756
H -2.784 -3.599 -0.750
H -0.635 -2.425 -1.229
H -1.991 -1.474 -1.794
H -1.895 -0.098 0.288
H -0.537 -1.047 0.853
H 0.802 -0.325 -1.130
H -0.552 0.600 -1.721
H 2.720 0.469 0.580
H 3.584 2.032 0.638
H 2.044 1.973 -1.294
H 1.562 3.223 -0.112

Product (Å), -56 kcal/mol from the start
C -1.851 -2.739 -0.434
C -1.398 -1.507 -1.201
C -0.857 -0.417 -0.288
C -0.424 0.825 -1.063
C 0.162 1.883 -0.170
C -0.728 2.441 0.814
N -1.490 2.861 1.577
O 2.933 1.140 2.507
C 3.033 0.045 2.020
C 1.430 2.300 -0.218
H -2.613 -2.481 0.302
H -1.017 -3.197 0.098
H -2.272 -3.490 -1.102
H -0.626 -1.787 -1.923
H -2.232 -1.107 -1.783
H -1.617 -0.141 0.447
H -0.004 -0.802 0.279
H 0.320 0.558 -1.814
H -1.288 1.233 -1.593
H 2.629 -0.851 2.518
H 3.537 -0.114 1.052
H 2.107 1.894 -0.957
H 1.811 3.034 0.476

Changing bonds at start, saddle and product (Å; atoms numbered as listed): N7–O8 1.47, 1.74, 4.84; C9–C10 1.54, 1.59, 3.56